Computed reactions and their energies (electronic energies, gas phase; products apart; closed-shell steps only; ±0.7 kcal/mol)

CC1C=C[N:3]([CH2:4]Cl)[C:2]1=C=[CH2:1] → CC(/C=C\[N:3]=[CH:4]/Cl)[C:2]#C[CH3:1] (rearrangement): broken C2-N3, C4-H5; formed C1-H5; energy change 8.0 kcal/mol

N#C[CH:1](O)[CH2:2][O:3]C(F)(F)F → FC(F)(F)[OH:3].N#C[C:1](O)=[CH2:2] (fragmentation): broken C1-H4, C2-O3; formed O3-H4; energy change 9.0 kcal/mol

N#CC(O)[CH2:1][O:2][C:3](F)(F)[F:4] → F[C:3](F)=[O:2].N#CC(O)[CH2:1][F:4] (fragmentation): broken C1-O2, C3-F4; formed C1-F4; energy change 11.4 kcal/mol

N#CC(CO[C:2](F)(F)[F:3])[OH:1] → N#CC1CO[C:2](F)(F)[O:1]1.[FH:3] (loss of hydrogen fluoride): broken O1-H4, C2-F3; formed O1-C2, F3-H4; energy change 5.7 kcal/mol

N#C[CH:1]([OH:2])[CH2:3]OC(F)(F)F → N#C/[CH:1]=[CH:3]/OC(F)(F)F.[OH2:2] (loss of water): broken C1-O2, C3-H4; formed O2-H4; energy change 9.3 kcal/mol

FC(F)(F)OC[CH:1]([OH:2])[C:3]#[N:4] → FC(F)(F)OC[CH:1]=[O:2].[C-:3]#[NH+:4] (fragmentation): broken C1-C3, O2-H5; formed N4-H5; energy change 33.3 kcal/mol

OC([C:1]#[N:2])[CH2:3]OC(F)(F)F → O[C@@H]1[C:1](=[NH:2])[C@H:3]1OC(F)(F)F (rearrangement): broken C3-H4; formed C1-C3, N2-H4; energy change 42.0 kcal/mol

C=CC(=[O:1])[CH2:2]C(F)(F)F → C=C/C([OH:1])=[CH:2]\C(F)(F)F ([1,3] hydrogen shift): broken C2-H3; formed O1-H3; energy change 8.8 kcal/mol

C=CC(=O)[CH2:1][C:2](F)(F)[F:3] → C=CC(=O)[CH:1]=[C:2](F)F.[FH:3] (loss of hydrogen fluoride): broken C1-H4, C2-F3; formed F3-H4; energy change 28.4 kcal/mol

C=[CH:1]C(CC(F)(F)F)=[O:2] → C=[C:1]=C(CC(F)(F)F)[OH:2] ([1,3] hydrogen shift): broken C1-H3; formed O2-H3; energy change 23.8 kcal/mol

FC(F)(F)C[C:3]([CH:2]=[CH2:1])=[O:4] → FC(F)(F)C[C@:3]12[CH2:1][C@H:2]1[O:4]2 (rearrangement): formed C1-C3, C2-O4; energy change 55.5 kcal/mol

O=[C:2](C=[CH2:1])[CH2:3][C:4](F)(F)[F:5] → F[C:4](F)=[CH2:3].O=[C:2]=C[CH2:1][F:5] (fragmentation): broken C2-C3, C4-F5; formed C1-F5; energy change 44.3 kcal/mol